[1,5] hydrogen shift, calculated (electronic energies, gas phase; closed-shell steps only)

reaction energy, barrier in kJ/mol
CC1=[NH+]C(C[BH2-]C(C)N2CS2)=C1 | C[C@H]1C=C(CB[C@H](C)N2CS2)N1 | -105 ± 4 | 139 ± 4
COC1C=C(N)/C(=C/N)C1=O | COC1C=C(N)C(C=N)=C1O | +47 ± 3 | 58 ± 3
C=C(O)/C(N)=C(\C)CC | C/C=C(C)\C(N)=C(/C)O | -21 ± 3 | 284 ± 3
CCOC(C)C1=CC1=O | CCO/C(C)=C1C=C\1O | +100 ± 2 | 326 ± 2
C/C=N\C(CCl)=N\OS | C=C/N=C(/CCl)NOS | +32 ± 3 | 142 ± 3
C=C=CC(=O)CO | C#C/C=C(\O)CO | +40 ± 1 | 192 ± 1
C=C=CC(=[NH2+])OC(C)=O | C=C=C=C(N)OC(C)=[OH+] | +168 ± 3 | 194 ± 3
CC(S)=C=C(N)NCO | CC([S-])=C=C(N)[NH2+]CO | +123 ± 3 | 140 ± 3
CCOC1=CCNC(Cl)=C1 | CCOC1=CC(Cl)=NCC1 | -37 ± 3 | 191 ± 3
N#CC1=NC=CCCC1 | N#CC1=CCCCC=N1 | -4 ± 3 | 153 ± 3
C=C(C)/C(N)=C\CN | CC(C)=C(N)/C=C\N | -38 ± 2 | 160 ± 2
O=C(/C=C1/CNN1)CF | O/C(=C\C1=NNC1)CF | -4 ± 3 | 38 ± 3
O=C(P)C1=CCCC1 | O/C(P)=C1/C=CCC1 | +31 ± 2 | 352 ± 2
CC1=C(Cl)C2=NC2C1 | C=C1CC2NC2=C1Cl | +50 ± 2 | 265 ± 2
O=C=C1CC(OBr)N=N1 | O=CC1=NN=C(OBr)C1 | -66 ± 3 | 282 ± 3
C/N=C(C)/C(S)=C/S | CN/C(C)=C(/S)C=S | -27 ± 2 | 237 ± 2
CO/C(N)=C(\C)N=O | COC(=N)/C(C)=N\O | -59 ± 2 | 15 ± 2
O=C/N=C1\CCC1=O | O=C1CC=C1/N=C\O | -22 ± 2 | 137 ± 2